Calculated reaction energies (gas phase, electronic energies; products apart; closed-shell steps only; machine-learned potential, ±0.8 kcal/mol)

CC/C=C(\C)[C:1](ON)([NH2:2])[O:3]C>>CC/C=C(\C)[C:1](ON)=[NH:2].C[OH:3]
broken C1–O3, N2–H4; formed O3–H4
reaction energy 10 kcal/mol

CC/[CH:1]=[C:2](\C)C(OC)(ON)[NH2:3]>>CC[CH2:1][C@@:2]1(C)[C@@](OC)(ON)[NH:3]1
broken N3–H4; formed C1–H4, C2–N3
reaction energy 13 kcal/mol

COC(N)(ON)/C(=C/[CH2:2][CH3:1])[CH3:3]>>COC(N)(ON)C(C=[CH2:2])=[CH2:3].[CH4:1]
broken C1–C2, C3–H4; formed C1–H4
reaction energy 22 kcal/mol

* * *

C=CC(/C=[CH:1]\CS)=C(\C)[OH:2]>>C=C/C(=C/[CH2:1]CS)C(C)=[O:2]
broken O2–H3; formed C1–H3
reaction energy -4 kcal/mol